Calculated relative energies of isomers, kcal/mol (electronic energies, gas phase; best shapes found; ±0.6 kcal/mol)

CC(=O)C(=S)/C(C)=C/N  0.0
CC(=O)C1=C(C)C(N)S1  8.6
CC(=O)C(=S)C(C)C=N  8.9
C=C1/C(=C(/C)O)SC1N  18.0